Lowest calculated barriers found (gas phase, no zero-point energy; reactants and products apart; closed-shell steps only)

reactant: C#C.C=[N+]=[N-]
product: C1=CN=NC1
barrier: 15.0 ± 0.4 kcal/mol
reaction energy: -55.0 ± 0.3 kcal/mol

* * *

reactant: C#CP(C)C.C=[N+]=[N-]
product: CP(C)C1=CCN=N1
barrier: 12.7 ± 0.6 kcal/mol
reaction energy: -51.8 ± 0.6 kcal/mol

reactant: C#CP(C)C.C=[N+]=[N-]
product: C#CP(C)(C)=NN=C
barrier: 13.7 ± 0.6 kcal/mol
reaction energy: -13.3 ± 0.6 kcal/mol

reactant: C#CP(C)C.C=[N+]=[N-]
product: CP(C)C1=CN=NC1
barrier: 14.7 ± 0.6 kcal/mol
reaction energy: -52.0 ± 0.6 kcal/mol

reactant: C#CP(C)C.C=[N+]=[N-]
product: C#CP1(C)(C)CN=N1
barrier: 19.4 ± 0.6 kcal/mol
reaction energy: 9.3 ± 0.6 kcal/mol

reactant: C#CP(C)C.C=[N+]=[N-]
product: C[P+](C)=C=CCN=[N-]
barrier: 20.4 ± 0.6 kcal/mol
reaction energy: 4.3 ± 2.1 kcal/mol

* * *

reactant: C#CC=C.CNC
product: C=C/[C-]=C\[NH+](C)C
barrier: 25.6 ± 0.5 kcal/mol
reaction energy: 23.6 ± 0.5 kcal/mol

reactant: C#CC=C.CNC
product: [CH-]=C(C=C)[NH+](C)C
barrier: 30.3 ± 0.5 kcal/mol
reaction energy: 24.9 ± 0.5 kcal/mol

reactant: C#CC=C.CNC
product: C#CCCN(C)C
barrier: 38.0 ± 0.5 kcal/mol
reaction energy: -18.4 ± 0.5 kcal/mol

reactant: C#CC=C.CNC
product: C#CC(C)N(C)C
barrier: 47.0 ± 0.5 kcal/mol
reaction energy: -20.2 ± 0.5 kcal/mol

reactant: C#CC=C.CNC
product: C#CCC.C=NC
barrier: 48.8 ± 2.1 kcal/mol
reaction energy: -5.9 ± 0.5 kcal/mol

* * *

reactant: C#COC(F)(F)F.CNC
product: [CH-]=C(OC(F)(F)F)[NH+](C)C
barrier: 14.7 ± 0.7 kcal/mol
reaction energy: 6.3 ± 0.7 kcal/mol

reactant: C#COC(F)(F)F.CNC
product: CNCC[C]OC(F)(F)F
barrier: 39.4 ± 0.7 kcal/mol
reaction energy: -3.2 ± 0.7 kcal/mol

reactant: C#COC(F)(F)F.CNC
product: C#CO.CN(C)C(F)(F)F
barrier: 59.8 ± 0.8 kcal/mol
reaction energy: -11.2 ± 0.7 kcal/mol

* * *

reactant: C#CCCO.CNC
product: CN(C)/C=C\CCO
barrier: 74.6 ± 0.6 kcal/mol
reaction energy: -32.3 ± 0.6 kcal/mol

reactant: C#CCCO.CNC
product: C=C(CCO)N(C)C
barrier: 85.3 ± 2.1 kcal/mol
reaction energy: -37.5 ± 0.6 kcal/mol

* * *

reactant: C#CS.CNC
product: [CH-]=C(S)[NH+](C)C
barrier: 26.3 ± 0.4 kcal/mol
reaction energy: 18.4 ± 0.4 kcal/mol

reactant: C#CS.CNC
product: C[NH+](C)/C=C\[S-]
barrier: 44.8 ± 0.4 kcal/mol
reaction energy: -30.6 ± 0.4 kcal/mol

* * *

reactant: C#CN(C)C.CNC
product: CN(C)/[C-]=C/[NH+](C)C
barrier: 28.4 ± 0.6 kcal/mol
reaction energy: 14.3 ± 0.6 kcal/mol

reactant: C#CN(C)C.CNC
product: C#CNC.CN(C)C
barrier: 72.2 ± 0.6 kcal/mol
reaction energy: -1.1 ± 0.6 kcal/mol

reactant: C#CN(C)C.CNC
product: [CH-]=C(CNC)[NH+](C)C
barrier: 83.8 ± 0.6 kcal/mol
reaction energy: 16.2 ± 0.6 kcal/mol

reactant: C#CN(C)C.CNC
product: CC#CN(C)C.CN
barrier: 92.7 ± 0.6 kcal/mol
reaction energy: -9.9 ± 0.6 kcal/mol

* * *

reactant: C#C[Si](C)(C)C.CNC
product: CN(C)/C=C/[Si](C)(C)C
barrier: 88.8 ± 2.1 kcal/mol
reaction energy: -32.5 ± 0.6 kcal/mol